Calculated start, saddle point and product (electronic energies, gas phase; machine-learned potential, ±0.8 kcal/mol)

C/C(OC(C)N)=C1/OCCS1 → CC(=O)C1OCCS1.CC=N

Reactant (Å):
C -1.66 -0.07 2.08
C -0.91 -0.01 0.79
O -1.23 -1.08 -0.01
C -0.23 -1.62 -0.92
C -0.88 -2.86 -1.48
N 1.02 -1.92 -0.31
C -0.08 0.99 0.47
O 0.54 1.10 -0.75
C 1.59 2.06 -0.72
C 1.13 3.19 0.19
S 0.38 2.31 1.57
H -1.31 -0.91 2.68
H -1.54 0.85 2.66
H -2.72 -0.22 1.88
H -0.06 -0.88 -1.71
H -1.85 -2.63 -1.90
H -1.02 -3.59 -0.68
H -0.24 -3.30 -2.24
H 0.90 -2.57 0.45
H 1.46 -1.08 0.04
H 1.76 2.38 -1.74
H 2.50 1.60 -0.32
H 0.40 3.83 -0.31
H 1.96 3.78 0.55

Transition state (Å), 37.5 kcal/mol above it:
C -1.85 -0.08 1.66
C -1.25 0.16 0.30
O -1.61 -0.55 -0.67
C 0.20 -1.95 -0.93
C -0.53 -3.24 -0.78
N 0.99 -1.45 -0.02
C -0.09 0.96 0.20
O 0.32 1.38 -1.06
C 1.50 2.15 -0.93
C 1.27 3.14 0.19
S 0.44 2.14 1.46
H -1.45 -1.01 2.08
H -1.66 0.73 2.36
H -2.92 -0.21 1.54
H 0.19 -1.46 -1.89
H -1.53 -3.15 -1.20
H -0.61 -3.52 0.27
H 0.00 -4.03 -1.31
H 0.95 -1.98 0.85
H 0.71 -0.30 0.24
H 1.67 2.63 -1.89
H 2.35 1.50 -0.70
H 0.62 3.95 -0.12
H 2.20 3.54 0.60

Product (Å), at 2.9 kcal/mol:
C -1.36 -0.19 2.12
C -1.08 0.21 0.70
O -1.83 -0.01 -0.22
C 0.30 -2.24 -0.75
C -0.69 -3.13 -1.42
N 0.78 -2.38 0.43
C 0.26 0.90 0.49
O 0.51 1.10 -0.87
C 1.43 2.17 -1.00
C 0.86 3.34 -0.22
S 0.22 2.57 1.29
H -0.61 -0.92 2.43
H -1.29 0.67 2.78
H -2.35 -0.63 2.18
H 0.62 -1.37 -1.31
H -1.61 -2.57 -1.60
H -0.92 -4.01 -0.81
H -0.32 -3.46 -2.39
H 0.40 -3.23 0.86
H 1.05 0.31 0.96
H 1.51 2.38 -2.07
H 2.41 1.89 -0.60
H 0.05 3.82 -0.76
H 1.62 4.07 0.04

Changing bonds at start, saddle and product (Å; atoms numbered as listed): O3–C4 1.45, 2.30, 3.13; N6–H20 1.01, 1.22, 2.76; C7–H20 2.62, 1.49, 1.09


CC1CC=C=CC1 → C[C@@H]1CC=C2C[C@@H]21

Reactant (Å):
C 1.49 -0.97 -0.67
C 0.24 -0.53 0.08
C -0.94 -0.29 -0.91
C -2.10 0.12 -0.03
C -1.77 1.19 0.68
C -0.60 1.70 1.01
C 0.55 0.70 0.98
H 1.31 -1.88 -1.23
H 1.81 -0.19 -1.37
H 2.31 -1.15 0.02
H -0.08 -1.35 0.73
H -0.67 0.50 -1.62
H -1.14 -1.20 -1.47
H -2.92 -0.55 0.19
H -0.38 2.76 1.09
H 0.86 0.36 1.96
H 1.40 1.24 0.55

Transition state (Å), 55.8 kcal/mol above it:
C 1.55 -1.13 -0.44
C 0.26 -0.58 0.16
C -0.81 -0.31 -0.91
C -2.05 0.21 -0.23
C -1.85 1.20 0.64
C -0.54 1.66 0.98
C 0.51 0.64 0.98
H 1.36 -2.08 -0.95
H 1.97 -0.43 -1.16
H 2.30 -1.31 0.33
H -0.16 -1.34 0.85
H -0.41 0.42 -1.62
H -1.00 -1.23 -1.47
H -3.00 -0.29 -0.34
H -0.36 2.60 1.48
H 1.36 0.68 1.66
H 0.20 1.73 0.02

Product (Å), at 6.5 kcal/mol:
C 1.38 -0.37 -0.86
C 0.35 -0.84 0.16
C -1.03 -1.09 -0.51
C -1.63 0.31 -0.48
C -1.12 0.96 0.58
C 0.03 1.77 0.99
C 0.01 0.24 1.20
H 1.56 -1.15 -1.61
H 1.02 0.51 -1.39
H 2.33 -0.13 -0.38
H 0.72 -1.74 0.66
H -0.94 -1.47 -1.53
H -1.62 -1.81 0.05
H -2.23 0.73 -1.27
H -0.01 2.34 1.91
H -0.07 -0.05 2.24
H 0.63 2.22 0.21

Changing bonds at start, saddle and product (Å; atoms numbered as listed): C7–H17 1.09, 1.48, 2.30; C5–C7 2.39, 2.45, 1.47; C6–H17 2.10, 1.21, 1.08


N[C@]1(CO)O[C@@H](O)C=C[C@@H]1F → N[C@@](O)(CO)[C@@H](F)/C=C\C=O

Reactant (Å):
N 1.35 1.50 0.77
C 0.35 0.57 0.29
C -0.32 -0.03 1.54
O 0.62 -0.78 2.28
O 1.11 -0.38 -0.42
C 0.41 -1.46 -0.98
O 0.10 -2.45 -0.02
C -0.87 -1.04 -1.64
C -1.37 0.19 -1.49
C -0.70 1.20 -0.62
F -0.10 2.17 -1.43
H 1.92 1.79 -0.01
H 0.91 2.33 1.14
H -1.13 -0.70 1.26
H -0.73 0.79 2.13
H 1.43 -0.24 2.28
H 1.09 -1.87 -1.72
H 0.67 -2.28 0.75
H -1.38 -1.79 -2.23
H -2.28 0.48 -2.00
H -1.44 1.72 -0.01

Transition state (Å), 48.6 kcal/mol above it:
N 1.35 1.41 0.94
C 0.35 0.51 0.40
C -0.46 -0.03 1.59
O 0.40 -0.66 2.51
O 1.10 -0.54 -0.22
C 0.37 -1.61 -1.27
O 0.47 -2.62 -0.44
C -0.98 -1.09 -1.63
C -1.41 0.14 -1.37
C -0.56 1.14 -0.65
F 0.24 1.82 -1.56
H 1.97 1.70 0.19
H 0.90 2.25 1.30
H -1.17 -0.78 1.25
H -1.00 0.80 2.04
H 1.17 -0.09 2.59
H 1.08 -1.56 -2.10
H 1.01 -1.61 0.26
H -1.61 -1.81 -2.13
H -2.40 0.45 -1.67
H -1.18 1.89 -0.16

Product (Å), at 6.4 kcal/mol:
N 1.36 1.60 0.80
C 0.41 0.52 0.57
C -0.48 0.44 1.81
O 0.33 0.16 2.93
O 1.13 -0.67 0.41
C 0.15 -1.93 -2.25
O 0.26 -3.00 -2.83
C -1.14 -1.52 -1.67
C -1.38 -0.39 -0.99
C -0.42 0.73 -0.70
F 0.46 0.92 -1.76
H 2.09 1.55 0.10
H 0.92 2.51 0.71
H -1.19 -0.38 1.71
H -1.03 1.38 1.94
H 1.04 0.81 2.91
H 1.01 -1.26 -2.14
H 1.39 -0.95 1.30
H -1.94 -2.23 -1.80
H -2.37 -0.24 -0.59
H -0.98 1.66 -0.59

Changing bonds at start, saddle and product (Å; atoms numbered as listed): O5–C6 1.40, 1.67, 3.11; O7–H18 0.97, 1.34, 4.74; O5–H18 2.27, 1.17, 0.96